Isomers, calculated energies in kcal/mol (electronic energies, gas phase; best shapes found; machine-learned potential, ±0.7 kcal/mol)

CCO/C(CC)=N\P  0.0
CCOC1(NP)CC1  19.2
CCOC1([NH2+]P)[CH-]C1  101.3

---

CC(=O)/C(=N\N)OC(=O)Cl  0.0
C/C(O)=C(/N=N)OC(=O)Cl  11.3
C=C(O)/C(=N\N)OC(=O)Cl  14.3
C=C(O)C(N=N)OC(=O)Cl  20.5

---

N#CC(CN)CC(=O)O  0.0
N=C1OC(=O)CC1CN  0.3
N=C1NCC1CC(=O)O  12.6
N=C1[C@@H](C(=O)O)[C@@H]1CN  36.0

---

N#CC(N)CCOC(F)(F)F  0.0
N#CC(CN)COC(F)(F)F  0.9
CC(C#N)(CN)OC(F)(F)F  3.0
N=C1NCC1COC(F)(F)F  13.7
N=C=C(CN)COC(F)(F)F  25.2

---

C=C/C(CC)=P/C  0.0
C=C(C)C(=P)CC  2.9
CCC1=C(C)P1C  9.1
C=C=C(CC)PC  13.5

---

CC(=O)C(C#N)Cc1ccncc1  0.0
N#CC(CC=O)Cc1ccncc1  5.3
N#C/C(=C\CO)Cc1ccncc1  15.7
N#C[C@@H](Cc1ccncc1)[C@H]1CO1  27.7